Easiest reactions found, calculated (gas phase, electronic energies; products apart; machine-learned potential, ±0.7 kcal/mol)

reaction, barrier, reaction energy (kcal/mol)
COCC(=O)O/N=C/C#N -> COCC(=O)O.N#CC#N | 37.9 | -29.0